Computed barriers for different R in [R]CC=N with phosphine (addition) (gas phase, no zero-point energy; relative to separate molecules; lowest routes found; ±1.7 kJ/mol)

R = bromo: N=CCBr.P → NC(P)CBr

| R | barrier (kJ/mol) | reaction energy (kJ/mol) |
|---|---|---|
| dimethylphosphino | 154 | -68 |
| vinyl | 148 | -79 |
| bromo | 149 | -80 |
| acetyl | 155 | -84 |
| mercapto | 153 | -77 |
| H | 153 | -73 |